[1,3] hydrogen shift: 15 computed examples (gas phase, no zero-point energy; closed-shell steps only; machine-learned potential)

(reaction energy, barrier; kcal/mol)
CSC(=O)CS(C)=O | CS/C([O-])=C/[S+](C)O | 13.8 ± 0.6 | 43.1 ± 0.6
CS(=O)CSC(=O)Cc1ccco1 | C[S+](O)[CH-]SC(=O)Cc1ccco1 | 25.1 ± 0.9 | 44.6 ± 0.9
N#CCC(=O)SCC(N)=O | N#CCC(=O)SCC(=N)O | 13.5 ± 0.7 | 48.4 ± 0.7
CC(=O)NCSC(=O)CCl | C/C(O)=N\CSC(=O)CCl | 14.1 ± 0.7 | 48.8 ± 0.7
COC(=C=CO)C(C)C | CO/C(=C/C=O)C(C)C | -25.6 ± 0.4 | 53.0 ± 0.4
COC(=O)CC(=O)SC | COC(=O)/C=C(/O)SC | 14.3 ± 0.6 | 61.7 ± 0.6
C#C/C=C(\N)CC | C#CCC(=N)CC | 4.8 ± 0.5 | 67.7 ± 0.5
CC(=O)NCSC(C)=O | C=C(O)NCSC(C)=O | 25.0 ± 0.6 | 67.8 ± 0.6
CC#CCC(=O)SCC | CC#C/C=C(\O)SCC | 11.1 ± 0.6 | 67.9 ± 0.7
CN(C)CC(=O)SCCO | CN(C)/C=C(/O)SCCO | 20.3 ± 0.7 | 69.3 ± 0.7
CC(=O)SCC(C)C | C=C(O)SCC(C)C | 22.5 ± 0.6 | 70.7 ± 0.6
CSC(=O)COC(C)=O | CS/C(O)=C\OC(C)=O | 22.3 ± 0.6 | 70.9 ± 0.6
CSC(=O)CCN | CS/C(O)=C\CN | 21.9 ± 0.5 | 71.5 ± 0.5
CCC(=O)C1CCCC1 | CCC(O)=C1CCCC1 | 9.5 ± 0.4 | 72.5 ± 0.4
CCC(N)(CC)SC | C[CH-]C([NH3+])(CC)SC | 76.4 ± 0.6 | 77.9 ± 0.6